Loss of methane, calculated (gas phase, electronic energies; products apart; closed-shell steps only)

barrier, reaction energy in kJ/mol
CN/C=C(/C)C(C)=O | C.C/N=C/C(C)=C=O | 298 ± 2 | 116 ± 2
CC/N=C(\N)C(=N)NO | C.C=NC(=N)C(=N)NO | 298 ± 3 | 121 ± 3
C/C(O)=C(\F)C(C)(F)CN | C.CC(=O)/C(F)=C(\F)CN | 318 ± 3 | 69 ± 3
CS/N=C\[C@@H](C)[C@@H](O)ON | C.C/C(=C/N=S)C(O)ON | 329 ± 9 | 133 ± 9
C=C([C@@H](C)O)[C@](C)(OC)ON | C.C=C(C=O)C(C)(OC)ON | 374 ± 3 | 49 ± 3
CC(P)CBr | C.P=CCBr | 375 ± 8 | 90 ± 2
CCC(C#CN=C=O)OC | C.CCC(=O)C#CN=C=O | 380 ± 9 | -19 ± 3
CC[C@@H](C)OC[C@H](C)F | C.C/C=C/OCC(C)F | 386 ± 9 | 81 ± 3
CC1(N)CCN1Br | C.N=C1CCN1Br | 405 ± 2 | 51 ± 2
CC[C@@](Cl)(Br)[C@](C)(F)NC | C.CCC(Cl)(Br)/C(F)=N/C | 439 ± 3 | 63 ± 3